Calculated reaction path (gas phase, no zero-point energy; ±0.7 kcal/mol)

CB1N[C@@H]2C=C[C@@]1(S)CC2 → CB=N.SC1=CC=CCC1 (retro-[4+2] cycloaddition)

Start (Å)
C 1.46 -1.05 2.03
B 0.59 -0.25 1.00
N 0.52 1.14 0.90
C -0.32 1.70 -0.16
C -1.70 1.09 -0.06
C -1.70 -0.25 -0.04
C -0.33 -0.88 -0.16
S -0.34 -2.68 -0.11
C 0.30 -0.34 -1.48
C 0.27 1.21 -1.50
H 2.15 -1.71 1.51
H 2.03 -0.40 2.69
H 0.82 -1.69 2.64
H 1.02 1.79 1.49
H -0.34 2.78 -0.10
H -2.59 1.70 -0.02
H -2.58 -0.86 0.03
H -1.04 -2.87 -1.23
H 1.32 -0.71 -1.56
H -0.26 -0.74 -2.32
H 1.28 1.61 -1.61
H -0.33 1.58 -2.32

Saddle point (Å), 57 kcal/mol above the start
C 1.33 -1.34 2.00
B 0.78 -0.08 1.25
N 0.79 1.20 1.11
C -0.68 1.87 -0.59
C -1.75 1.19 -0.08
C -1.63 -0.21 0.06
C -0.46 -0.85 -0.32
S -0.40 -2.63 -0.18
C 0.36 -0.27 -1.46
C 0.27 1.26 -1.57
H 1.90 -1.99 1.33
H 1.99 -1.01 2.80
H 0.53 -1.94 2.42
H 1.22 2.02 1.45
H -0.65 2.95 -0.50
H -2.55 1.71 0.43
H -2.37 -0.76 0.61
H -0.97 -2.88 -1.37
H 1.39 -0.60 -1.37
H -0.03 -0.73 -2.38
H 1.25 1.72 -1.45
H -0.08 1.53 -2.57

Product (Å), 30 kcal/mol from the start
C 1.56 -1.04 2.25
B 1.50 0.47 1.94
N 1.48 1.69 1.70
C -1.09 1.71 -1.01
C -1.81 1.05 -0.09
C -1.52 -0.35 0.21
C -0.77 -1.08 -0.63
S -0.65 -2.82 -0.40
C -0.24 -0.47 -1.89
C 0.05 1.02 -1.70
H 1.85 -1.60 1.37
H 2.26 -1.24 3.05
H 0.57 -1.40 2.55
H 1.41 2.65 1.51
H -1.28 2.76 -1.21
H -2.59 1.55 0.46
H -1.95 -0.80 1.10
H 0.56 -2.97 -0.96
H 0.67 -0.98 -2.22
H -0.98 -0.61 -2.68
H 0.95 1.14 -1.08
H 0.26 1.49 -2.66

Changing bonds at start, saddle and product (Å; atoms numbered as listed): B2-C7 1.61, 2.14, 3.77; N3-C4 1.47, 2.34, 3.73